[1,3] shift of a group: 10 computed examples (gas phase, no zero-point energy; closed-shell steps only; machine-learned potential)

(barrier; kcal/mol)
N[C@H]1CO[C@@H](N[N+](=O)[O-])C1>>N=[N+]([O-])O[C@H]1C[C@@H](N)CO1  50.8 ± 0.7
C=CC(Br)CCP(C)C>>CP(C)CC/C=C\CBr  46.9 ± 2.1
C#CC(C)(CN)ON>>CC(=C=CCN)ON  69.5 ± 0.6
C[Si@H]1C2=C[C@@H]1[C@@H](Cl)P(C)O2>>C[Si@H]1C(=O)[C@H]2[C@@H]1[C@@H](Cl)P2C  25.1 ± 2.1
CC1(C=N)CC1=S>>C=C1SC1(C)C=N  28.9 ± 2.1
CC#CC(Br)CCN(C)C>>CC(Br)=C=CCCN(C)C  46.4 ± 2.1
S=C(Cl)C1=NN2CC12>>S=C(Cl)C1=CN2CN12  39.2 ± 0.6
CC1=C(Br)CC(=S)O1>>CC(=O)C1(Br)CC1=S  52.7 ± 0.6
CCCC1(N=C=O)C=CC1>>CCCC1=NC(=O)C=CC1  59.1 ± 0.7
CC(=O)NCCCBr>>CC(=N)OCCCBr  74.0 ± 0.6